[R]CC(Br)CC=O ([1,3] hydrogen shift): calculated barriers against R (gas phase, no zero-point energy; closed-shell steps only; lowest routes found; ±0.6 kcal/mol)

R = methoxycarbonyl: COC(=O)CC(Br)CC=O → COC(=O)CC(Br)/C=C/O

| R | barrier (kcal/mol) | reaction energy (kcal/mol) |
|---|---|---|
| H | 67.8 | +7.5 |
| methylthio | 69.0 | +8.5 |
| methoxycarbonyl | 70.6 | +7.1 |
| dihydroxyboryl | 70.8 | +4.7 |
| dimethylamino | 72.3 | +9.9 |